Calculated relative energies of isomers, kcal/mol (gas phase, no zero-point energy; best shapes found; ±0.6 kcal/mol)

| isomer | energy |
|---|---|
| CN/C=C1\CCCC1C | 0 |
| C/C=C(\C=N\C)C(C)C | 8 |
| C=C/C(=C\NC)C(C)C | 14 |